Lowest calculated barriers found (gas phase, electronic energies; products apart; closed-shell steps only; machine-learned potential, ±2 kJ/mol)

CC(C)(N)OC=C=S

| product | reaction energy (kJ/mol) | barrier (kJ/mol) |
|---|---|---|
| CC(C)=N.O=CC=S | +1 | 132 |
| C=C(C)N.O=CC=S | +17 | 164 |
| CC(C)=N.OC=C=S | +67 | 169 |
| C[C@]1(N)C[C@H]2S[C@H]2O1 | -124 | 201 |


C/C=C1/CN=CNC1

| product | reaction energy (kJ/mol) | barrier (kJ/mol) |
|---|---|---|
| C=C1CN(C=N)C1C | +82 | 257 |
| CC=C1CN[C]NC1 | +97 | 296 |
| C=C=CC.C=NC=N | +220 | 309 |
| CCC12CN=CN1C2 | +51 | 326 |


C=C(CN)P(N)SF

| product | reaction energy (kJ/mol) | barrier (kJ/mol) |
|---|---|---|
| C=C(CN)SP=N.F | -6 | 134 |
| CC1(CN)NP1SF | +43 | 290 |
| CC1(P(N)SF)CN1 | +29 | 323 |


C=N/C(CBr)=C1/C/C1=C\C

| product | reaction energy (kJ/mol) | barrier (kJ/mol) |
|---|---|---|
| CC1CN=C(CBr)C2=C1C2 | -9 | 114 |
| C=[N+]1[C-](CBr)C2=C(C2)C1C | +142 | 201 |
| C=CC1=C(C(CBr)N=C)C1 | +33 | 274 |